Computed activation energies (gas phase, electronic energies; relative to separate molecules; closed-shell steps only; machine-learned potential)

Start: C[C+](C)C(C)(C)C
1. C[C+](C)CC(C)C; barrier 0.76 ± 0.01 eV
2. C[CH+]CC(C)(C)C; barrier 1.40 ± 0.01 eV

Start: CC1=NC(C)(C=O)CC1(C)C
1. C=C1NC(C)(C=O)CC1(C)C; barrier 3.15 ± 0.03 eV  ([1,3] hydrogen shift)
2. C=C1CC(C)(C)C(C)=N1.C=O; barrier 3.36 ± 0.03 eV  (loss of formaldehyde)
3. CC1=N[C@@]2(C)C[C@]1(C)C[C@H]2O; barrier 3.69 ± 0.03 eV

Start: COC(N)ON.N#CCC#N
1. COC(=N)CC#N.N=CON; barrier 1.84 ± 0.03 eV